Isomers by computed energy, kcal/mol (electronic energies, gas phase; best shapes found)

CO[C@H]1O[Si@H](C)C[C@@H]1NN  0.0
COC(/C=N/N)O[SiH](C)C  3.6 ± 0.7
CO/C=C(/C[SiH](C)O)NN  4.7 ± 0.7
CO[C@H]1O[Si@H](C)C[C-]1N[NH3+]  66.3 ± 0.7

O/C(=N/S)C1=NCCN1S  0.0
N=C1C(O)=NSCCN1S  0.7 ± 0.7
O/C(N=S)=C1/NCCN1S  5.6 ± 0.7

C/C=C1\C=CCCC1  0.0
C=CC1=CCCCC1  1.2 ± 0.3
C1=C2CCCCC2C1  14.5 ± 0.3
C=C[C@]12CCC[C@H]1C2  14.6 ± 0.3

C[C@@H](C(=O)F)[C@H](N)Cl  0.0
C[C@H](N)[C@H](Cl)C(=O)F  7.0 ± 0.6
C[C@@H]1N[C@@](O)(F)[C@H]1Cl  24.2 ± 0.6

C#CNC#CC(=C)[SiH3]  0.0
C=C1C#CN[C]C[SiH2]1  3.5 ± 0.6
C=C([SiH3])C1=C=[NH+][C-]=C1  22.3 ± 2.1

O=C=C(F)C#CNS  0.0
O=CC(F)=C=C=[NH+][S-]  0.3 ± 0.6
O=C=C(F)C=C=[NH+][S-]  10.2 ± 0.6